Lowest calculated barriers found (gas phase, no zero-point energy; relative to the pair in contact; products in contact; ±0.6 kcal/mol)

reactant: CS(=O)(=O)Cl.[CH2-]C#N
product: CCC#N.O=S([O-])Cl
reaction energy: -64.8 kcal/mol
barrier: 9.8 kcal/mol

reactant: CS(=O)(=O)Cl.[CH2-]C#N
product: C=C=N.C=S(=O)([O-])Cl
reaction energy: 5.5 kcal/mol
barrier: 9.9 kcal/mol

reactant: NCS(=O)(=O)Cl.[CH2-]C#N
product: C=N.CC#N.O=S([O-])Cl
reaction energy: -47.2 kcal/mol
barrier: 1.3 kcal/mol

reactant: NCS(=O)(=O)Cl.[CH2-]C#N
product: N#CCCN.O=S([O-])Cl
reaction energy: -61.2 kcal/mol
barrier: 4.9 kcal/mol

reactant: NCS(=O)(=O)Cl.[CH2-]C#N
product: CC#N.NC=S(=O)([O-])Cl
reaction energy: -19.8 kcal/mol
barrier: 6.3 kcal/mol